Computed reactions, easiest found (electronic energies, gas phase; reactants and products apart; ±1 kcal/mol)

# NO.O=C=CCc1cccs1
* ON/C(O)=C\Cc1cccs1, barrier 25.1 kcal/mol; ΔE -16.6 kcal/mol  (addition)

* * *

# CC(=C=O)OC(F)(F)F.NO
* CC(OC(F)(F)F)C(=O)ON, barrier 34.3 kcal/mol; ΔE -47.4 kcal/mol  (addition)
* CC(O)=C=O.NOC(F)(F)F, barrier 84.9 kcal/mol; ΔE -0.8 kcal/mol

* * *

# COc1ccc(CC=C=O)cc1.NO
* COc1ccc(CCC(=O)ON)cc1, barrier 37.6 kcal/mol; ΔE -40.4 kcal/mol  (addition)
* COC1(ON)C=CC(CC=C=O)=CC1, barrier 59.0 kcal/mol; ΔE 12.5 kcal/mol  (addition)
* COC1=CC=C(CC=C=O)C(NO)C1, barrier 67.1 kcal/mol; ΔE 10.0 kcal/mol  (addition)